Computed reactions, easiest found (electronic energies, gas phase; reactants and products apart; closed-shell steps only)

# C=C1OCC1CCl
* O=C1CCC1CCl, ΔE -17.6 ± 0.5 kcal/mol, activation energy 55.0 ± 2.1 kcal/mol
* C=C=O.C=CCCl, ΔE +8.3 ± 0.5 kcal/mol, activation energy 59.3 ± 0.5 kcal/mol
* C=C1COC1=C.Cl, ΔE +19.3 ± 0.5 kcal/mol, activation energy 65.2 ± 0.5 kcal/mol
* C=CCOC(=C)Cl, ΔE +4.1 ± 0.5 kcal/mol, activation energy 78.4 ± 0.5 kcal/mol
* C=C=CCCl.C=O, ΔE +28.1 ± 0.5 kcal/mol, activation energy 82.7 ± 0.6 kcal/mol
* C#CC(CO)CCl, ΔE +9.0 ± 0.5 kcal/mol, activation energy 88.6 ± 0.5 kcal/mol
* C=C=C(CO)CCl, ΔE +7.2 ± 0.5 kcal/mol, activation energy 88.6 ± 0.5 kcal/mol

# NCC1OO1
* NCOC=O, ΔE -82.3 ± 0.3 kcal/mol, activation energy 25.6 ± 2.0 kcal/mol
* N/C=C/OO, ΔE +1.3 ± 0.3 kcal/mol, activation energy 67.8 ± 0.4 kcal/mol

# NOC1CCCS1
* NO/C=C\CCS, ΔE +20.6 ± 0.5 kcal/mol, activation energy 67.0 ± 0.5 kcal/mol
* C=CCC(S)ON, ΔE +20.1 ± 0.5 kcal/mol, activation energy 82.2 ± 0.5 kcal/mol

# CC(O)OC(=O)C=S
* CC=O.O=C(O)C=S, ΔE +13.2 ± 0.6 kcal/mol, activation energy 21.2 ± 0.6 kcal/mol
* C[C@H]1OC(=O)[C@H](S)O1, ΔE -7.9 ± 0.6 kcal/mol, activation energy 36.2 ± 0.6 kcal/mol
* C[C@H]1OC(=O)[C@@H](S)O1, ΔE -6.4 ± 0.6 kcal/mol, activation energy 36.4 ± 0.6 kcal/mol
* C=CO.O=C(O)C=S, ΔE +22.5 ± 0.6 kcal/mol, activation energy 47.3 ± 0.6 kcal/mol
* CC(=O)O.O=C=CS, ΔE +8.0 ± 0.6 kcal/mol, activation energy 53.9 ± 0.6 kcal/mol
* CC(O)OC(O)=C=S, ΔE +36.3 ± 0.6 kcal/mol, activation energy 73.3 ± 2.1 kcal/mol

# C[Si]1(C)CSC=C(N)C1=S
* C[Si]1(C)CSC2NC2=C1S, ΔE +38.1 ± 0.7 kcal/mol, activation energy 51.7 ± 2.1 kcal/mol
* C[Si]1(C)CS[C]C([NH3+])=C1[S-], ΔE +40.7 ± 0.7 kcal/mol, activation energy 56.4 ± 0.8 kcal/mol
* C[Si]1(C)C=[S+]CC(N)=C1[S-], ΔE +30.3 ± 2.1 kcal/mol, activation energy 65.0 ± 2.2 kcal/mol
* C[Si]1(C)CSCC(=N)C1=S, ΔE +6.1 ± 0.7 kcal/mol, activation energy 68.4 ± 0.7 kcal/mol

# CCC(O)C(=N)F
* CCC(O)C#N.F, ΔE +7.5 ± 0.5 kcal/mol, activation energy 53.7 ± 0.5 kcal/mol
* CCC(O)=C=N.F, ΔE +36.3 ± 0.5 kcal/mol, activation energy 68.3 ± 0.5 kcal/mol
* C=C.N/C(F)=C\O, ΔE +38.7 ± 0.5 kcal/mol, activation energy 70.8 ± 0.5 kcal/mol
* CC[C@H]1O[C@@]1(N)F, ΔE +15.9 ± 0.5 kcal/mol, activation energy 74.1 ± 0.5 kcal/mol
* CCC(F)C(=N)O, ΔE -5.2 ± 0.5 kcal/mol, activation energy 89.2 ± 0.5 kcal/mol
* CC/C(O)=C(\N)F, ΔE +11.2 ± 0.5 kcal/mol, activation energy 96.6 ± 0.6 kcal/mol
* CC.N=C(F)C=O, ΔE +21.6 ± 0.5 kcal/mol, activation energy 97.2 ± 0.6 kcal/mol
* CCC(O)/C=N\F, ΔE +50.3 ± 0.5 kcal/mol, activation energy 112.3 ± 0.5 kcal/mol

# C=C(O)C(CS)NC
* CN[C@H]1CS[C@]1(C)O, ΔE -3.2 ± 0.6 kcal/mol, activation energy 41.4 ± 0.6 kcal/mol
* CN[C@H]1CS[C@@]1(C)O, ΔE -5.0 ± 0.6 kcal/mol, activation energy 47.9 ± 0.6 kcal/mol
* CNC(CS)C(C)=O, ΔE -10.2 ± 0.6 kcal/mol, activation energy 58.6 ± 0.6 kcal/mol
* C/C(O)=C/CS.C=N, ΔE +13.8 ± 0.6 kcal/mol, activation energy 58.9 ± 0.6 kcal/mol
* C=C(O)C(=C)NC.S, ΔE +13.2 ± 0.6 kcal/mol, activation energy 75.2 ± 0.6 kcal/mol
* C=C(O)CNC.C=S, ΔE +29.7 ± 0.6 kcal/mol, activation energy 80.3 ± 0.6 kcal/mol
* C#CC(CS)NC.O, ΔE +30.5 ± 0.6 kcal/mol, activation energy 81.6 ± 0.6 kcal/mol
* C=C=O.CNCCS, ΔE +17.6 ± 0.6 kcal/mol, activation energy 91.5 ± 0.6 kcal/mol

# C=C(CF)CCl.O=C1CC12CC2
* OC1(C/C(=C/Cl)CF)CC12CC2, ΔE -26.3 ± 0.8 kcal/mol, activation energy 24.7 ± 0.8 kcal/mol
* OC1(C/C(=C/F)CCl)CC12CC2, ΔE -28.3 ± 0.8 kcal/mol, activation energy 28.3 ± 0.8 kcal/mol
* OC1(C/C(=C\Cl)CF)CC12CC2, ΔE -27.1 ± 0.8 kcal/mol, activation energy 30.5 ± 0.8 kcal/mol
* OC1(C/C(=C\F)CCl)CC12CC2, ΔE -27.7 ± 0.8 kcal/mol, activation energy 30.5 ± 0.8 kcal/mol
* F/C=C(\CCl)COC1CC12CC2, ΔE -14.5 ± 0.8 kcal/mol, activation energy 42.0 ± 0.8 kcal/mol
* FCC(CCl)COC1=CC12CC2, ΔE +9.7 ± 0.8 kcal/mol, activation energy 53.9 ± 0.8 kcal/mol
* O=C1C[C@]12C[C@@H]2C[C@H](CF)CCl, ΔE -25.9 ± 0.8 kcal/mol, activation energy 88.4 ± 0.9 kcal/mol

# C/C=C1\N[C@H](O)C=N[C@@H]1C
* C/C=C(\N)C(C)/N=C\C=O, ΔE +13.2 ± 0.7 kcal/mol, activation energy 43.6 ± 0.7 kcal/mol
* CCC(=N)C(C)/N=C\C=O, ΔE +9.3 ± 0.7 kcal/mol, activation energy 43.6 ± 0.7 kcal/mol
* C/C=C1\N=CC=NC1C.O, ΔE +8.0 ± 0.7 kcal/mol, activation energy 52.2 ± 0.7 kcal/mol
* C/C=N/C=C/O.CC=C=N, ΔE +42.3 ± 0.7 kcal/mol, activation energy 68.1 ± 0.7 kcal/mol
* CC[C-]1[NH+]=C(O)C=NC1C, ΔE +18.9 ± 0.7 kcal/mol, activation energy 75.0 ± 2.1 kcal/mol
* C=NC(C)/C(=C/C)NC=O, ΔE -0.4 ± 0.7 kcal/mol, activation energy 86.5 ± 0.7 kcal/mol
* [C-]#[N+]C(C)/C(=C/C)NC=O.[H][H], ΔE +30.5 ± 0.7 kcal/mol, activation energy 91.1 ± 0.8 kcal/mol

# CC1=C=NSCN1C
* C=NC.CC#CN=S, ΔE +37.1 ± 2.1 kcal/mol, activation energy 39.4 ± 0.6 kcal/mol

# CNC(S)=C=C(C#N)CO
* CNC(=S)/C=C(/C#N)CO, ΔE -35.0 ± 0.7 kcal/mol, activation energy 29.9 ± 0.7 kcal/mol
* C/N=C(S)/C=C(\C#N)CO, ΔE -21.1 ± 0.7 kcal/mol, activation energy 32.9 ± 0.7 kcal/mol
* CN=C=C=C(C#N)CO.S, ΔE +23.8 ± 0.7 kcal/mol, activation energy 58.6 ± 2.1 kcal/mol

# C=C1CCN/C1=C\C
* CC1CC2=C1NCC2, ΔE +24.5 ± 0.6 kcal/mol, activation energy 57.8 ± 0.6 kcal/mol
* C=CC1=C(C)CCN1, ΔE -1.4 ± 0.6 kcal/mol, activation energy 71.3 ± 0.6 kcal/mol
* C=C1CCN=C1CC, ΔE -8.2 ± 0.6 kcal/mol, activation energy 76.8 ± 0.6 kcal/mol
* C=C1CC=[NH+][C-]1CC, ΔE +27.3 ± 0.6 kcal/mol, activation energy 81.7 ± 0.6 kcal/mol